Easiest reactions found, calculated (electronic energies, gas phase; relative to separate molecules; from a machine-learned potential, ±4 kJ/mol)

Reactions of C=C(C)Oc1ccccc1.CS

| product | barrier (kJ/mol) | reaction energy (kJ/mol) |
|---|---|---|
| CSC(C)(C)Oc1ccccc1 | 158 | -88 |
| C=C(C)O[C@@H]1C=C[C@@H](SC)C=C1 | 231 | +47 |